Computed reactions, easiest found (gas phase, electronic energies; products apart; ±0.6 kcal/mol)

**PC1C[O+]1[BH-]1CC=CC1**

| product | barrier (kcal/mol) | reaction energy (kcal/mol) |
|---|---|---|
| PCCOB1CC=CC1 | 38 | -66 |
| CC(P)OB1CC=CC1 | 42 | -67 |
| P=CC[OH+][BH-]1CC=CC1 | 46 | -13 |
| C1CC2C[BH-]1[O+]1CC1P2 | 48 | -17 |

---

**C=C=C(F)N=C(C)C**

| product | barrier (kcal/mol) | reaction energy (kcal/mol) |
|---|---|---|
| C=C/C(F)=N\C(=C)C | 26 | -22 |
| C=C=C=NC(=C)C.F | 58 | 19 |
| C=C=C(F)NC(=C)C | 67 | 6 |